Isomers, calculated energies in kcal/mol (gas phase, electronic energies; best shapes found)

| isomer | energy |
|---|---|
| COCC1(S)CCS1 | 0 |
| COCC(=S)CCS | 1 ± 1 |
| COC/C(S)=C\CS | 3 ± 1 |
| COC[C-]1CCS[SH+]1 | 31 ± 1 |
| COCC([S-])CC=[SH+] | 48 ± 2 |

| isomer | energy |
|---|---|
| BOC(=O)/C(C)=C1\CN1 | 0 |
| BC1(C(=C)C(=O)O)CN1 | 21 ± 1 |
| B[C@@]1([C@@]2(C)OC2=O)CN1 | 41 ± 1 |

| isomer | energy |
|---|---|
| CB1NCC1CO | 0 |
| C[BH-]1[NH2+]CC1C=O | 8 ± 1 |
| C[BH-]1[NH2+]C/C1=C/O | 25 ± 1 |
| C[BH2-][NH2+]CC=C=O | 29 ± 1 |

| isomer | energy |
|---|---|
| C/C=C(C)\C(C=N)=C/C | 0 |
| C/C=C(/C)C1=CNC1C | 14 ± 1 |
| C=C/C(C)=C1\CNC1C | 15 ± 1 |
| C=CNC=C=C(C)CC | 21 ± 1 |

| isomer | energy |
|---|---|
| CC(C)/C=N/CON=O | 0 |
| CC(C)/C=N\CON=O | 5 ± 1 |
| CC(C)C1CN=[N+]([O-])O1 | 7 ± 1 |
| CC(C)C1CO[N+]([O-])=N1 | 8 ± 1 |
| CC(C)=CC/N=[N+](/[O-])O | 23 ± 1 |
| CC(C)C1CN1[N+](=O)[O-] | 25 ± 1 |
| CC(C)C1CN1ON=O | 43 ± 1 |

| isomer | energy |
|---|---|
| CC[C@@H]1C=N[C@@H](C)NC1 | 0 |
| CC/C=C/N1CNC1C | 30 ± 1 |
| C=[NH+]C(C)[N-]/C=C/CC | 71 ± 2 |